Isomers, calculated energies in kcal/mol (electronic energies, gas phase; best shapes found; from a machine-learned potential, ±0.6 kcal/mol)

| isomer | energy |
|---|---|
| CC/C(COC(F)(F)F)=N\C | 0.0 |
| C/C=C(\COC(F)(F)F)NC | 1.6 |
| CC/C(=C\OC(F)(F)F)NC | 2.0 |

---

| isomer | energy |
|---|---|
| C=CN(C)B(O)O | 0.0 |
| C/N=C/CB(O)O | 10.1 |
| CN/C=C\B(O)O | 13.3 |
| CN1B(O)CC1O | 36.9 |

---

| isomer | energy |
|---|---|
| CC(=O)[Si](C)(CO)C(C)=S | 0.0 |
| C=C(O)[Si](C)(CO)C(C)=S | 6.5 |
| C=C(O)[Si](C)(CO)C(=C)S | 7.2 |
| CC(=S)[Si@@]1(C)COC[C@@H]1O | 8.6 |
| C=C1O[C@@](C)(S)[Si@@]1(C)CO | 18.4 |

---

| isomer | energy |
|---|---|
| C/N=C(\CS)CCO | 0.0 |
| C=NC(CS)CCO | 3.9 |
| CNC1(CCO)CS1 | 5.0 |
| CN/C(=C/CO)CS | 5.8 |